Easiest calculated reactions found for C#CC1=CC(=O)OC1=O, by partner (gas phase, no zero-point energy; relative to separate molecules)

| partner | products | barrier (kcal/mol) | reaction energy (kcal/mol) |
|---|---|---|---|
| methylenetrimethylphosphorane | C#CC1=CC2(CP(C)(C)(C)O2)OC1=O | -7.7 ± 1.0 | -28.1 ± 1.0 |
| methylborane | C#CC1(BC)CC(=O)OC1=O | 2.6 ± 0.8 | -32.1 ± 0.8 |
| dimethylborane | C#CC1=CC(=O)OC1OB(C)C | 7.7 ± 0.8 | -46.6 ± 0.8 |
| 1,3-butadiene | C#C[C@@]12CC=CC[C@@H]1C(=O)OC2=O | 15.9 ± 0.5 | -38.8 ± 0.5 |
| 2-methoxybutadiene | C#C[C@@]12CC(OC)=CC[C@@H]1C(=O)OC2=O | 16.1 ± 0.6 | -38.8 ± 0.6 |
| hydroxyborane | C=C(BO)C1=CC(=O)OC1=O | 16.4 ± 0.8 | -54.6 ± 0.8 |
| hydrogen bromide | C#CC1=CC(O)(Br)OC1=O | 19.8 ± 0.7 | 0.0 ± 0.7 |
| hydrogen chloride | C#CC1=CC(O)(Cl)OC1=O | 25.9 ± 0.7 | 1.4 ± 0.7 |
| ethanol | C#C/C(=C/C(=O)O)C(=O)OCC | 32.0 ± 0.5 | -13.9 ± 0.5 |
| hydrogen cyanide | O=C1OC(=O)C2N=CC=C=C12 | 34.5 ± 0.8 | 5.0 ± 0.8 |